Isomers, calculated energies in eV (gas phase, electronic energies; best shapes found; ±0.03 eV)

isomer,energy
FC1=C(S)C(Br)COC=N1,0.00
C=C(Br)C(S)/C(F)=N\C=O,0.04
FC1=NCOCC(Br)=C1S,0.26
FC1=NCOCC(Br)C1=S,0.29
FC1=C(S)C(Br)=COCN1,0.39
C=NC(F)/C(S)=C(/Br)C=O,0.54
F[C@]12N=COC[C@@]1(Br)[C@@H]2S,0.57
C=N/C(F)=C(/S)C1(Br)CO1,1.39